Isomers, calculated energies in kJ/mol (electronic energies, gas phase; best shapes found; from a machine-learned potential)

| isomer | energy |
|---|---|
| CCC(C#N)[Si](C)(C)F | 0 |
| CCC(F)[Si](C)(C)C#N | 191 ± 3 |
| CCC(F)(C#N)[SiH](C)C | 254 ± 3 |
| CCC(F)=C=N[SiH](C)C | 309 ± 3 |

| isomer | energy |
|---|---|
| C=C/C=C\C(O)=C\C | 0 |
| C/C=C(\O)CC1=CC1 | 147 ± 1 |
| C[C@@H]1[C@@H](O)[C@H]1C1=CC1 | 195 ± 1 |

| isomer | energy |
|---|---|
| C=C(F)C(=O)C(=O)F | 0 |
| O=C=C(F)CC(=O)F | 36 ± 2 |
| C=C=C(F)OC(=O)F | 90 ± 2 |
| O=C(F)OCC#CF | 139 ± 2 |
| O=C(F)OC1=C(F)C1 | 200 ± 2 |

| isomer | energy |
|---|---|
| [OH+]=CCC(F)(F)F | 0 |
| CC(=[OH+])C(F)(F)F | 2 ± 2 |
| OC(F)C[C+](F)F | 74 ± 2 |

| isomer | energy |
|---|---|
| C/C=C1/C(=N)SC(O)=C1C | 0 |
| C=C(C(=O)S)C(=C=N)CC | 72 ± 3 |
| C=C(C(O)=S)C(=C=N)CC | 84 ± 3 |

| isomer | energy |
|---|---|
| NC1=NCC(N)=C1F | 0 |
| N=C1CN=C(N)C1F | 13 ± 2 |
| N=C1CNC(N)=C1F | 31 ± 2 |
| CN/C(N)=C(/F)C#N | 53 ± 2 |
| N=C1C[NH2+]C([NH-])=C1F | 158 ± 2 |
| C/N=C(/N)C(F)=C=N | 164 ± 2 |
| N=C(N)/C(F)=C1\CN1 | 175 ± 2 |
| [NH-]C1=CNC(=[NH2+])C1F | 181 ± 2 |